Easiest reactions found, calculated (electronic energies, gas phase; products apart; closed-shell steps only)

reactant: C=C(C)C1CCOCC1
product: C=C(C)C(CC)CC=O
barrier: 92 ± 2 kcal/mol
reaction energy: 0 ± 1 kcal/mol

reactant: C=C(C)C1CCOCC1
product: C#CC.C1CCOCC1
barrier: 118 ± 1 kcal/mol
reaction energy: 37 ± 1 kcal/mol